[1,2] shift of a group, calculated reaction energy and barrier (gas phase, no zero-point energy; closed-shell steps only; machine-learned potential)

(reaction energy, barrier; kcal/mol)
N=C=C=CB1NC1(O)Br → N=C=C=C[B-]1(Br)NC1=[OH+]: -22 ± 1, 13 ± 1
C/C(Cl)=C1\NNP1 → C/C(Cl)=C1\N[PH]1=N: -5 ± 1, 38 ± 2
C/C(O)=C/PNOC(C)C → C/C(O)=C/[PH](=N)OC(C)C: -59 ± 1, 39 ± 2
O=C=C(N=S)[SiH]1CC1 → O=C(C#[N+][S-])[SiH]1CC1: 0 ± 1, 39 ± 2
CN1OSC(C)(N)SS1 → CN1OSC(C)(N)S1=S: 10 ± 1, 40 ± 2
C[C@@H]1SC[C@H](F)S1 → C[CH-][S+]1CC(F)S1: 43 ± 1, 60 ± 2
C[C@@]1(O)CNO[C@@H]1F → CC1(O)C[NH+]([O-])C1F: 34 ± 1, 65 ± 2
CCNC1C=CON1 → CCNC1C=C[NH+]1[O-]: 37 ± 1, 72 ± 2